Isomers by computed energy, eV (electronic energies, gas phase; best shapes found; ±0.02 eV)

isomer,energy
C=C1CC(C)(O)NO1,0.00
C=C(O)CC(=C)ON,0.73
NO[C@@]12CC[C@]1(O)C2,1.61